Loss of methane, calculated (gas phase, electronic energies; products apart; closed-shell steps only)

reaction energy in kJ/mol
CN/C=C(C)\C(C)=C(/O)CO | C.C/N=C/C(C)=C=C(O)CO | 134 ± 3
CC[Si](C)(N)S | C.CC[Si](N)=S | 65 ± 2
CCC1(C)CCC=C1O | C.CCC1=C(O)C=CC1 | 72 ± 2
CNC(C)C | C.C/C=N\C | 67 ± 1
CNC(O)(SCN)N(C)C | C.C=NC(O)(NC)SCN | 49 ± 3
CS/C=C(\O)[Si](C)(C)Cl | C.C[Si](C)(Cl)C(=O)C=S | 85 ± 3
C[SiH2]CC1CSNO1 | C.C1[SiH2]N2OC1CS2 | -6 ± 2
CC/C(=C\CO)CN | C.C=C(/C=C\O)CN | 60 ± 2
CC1(Cl)C=CCC=C1 | C.Clc1ccccc1 | -48 ± 2
CC(O)N(C)N | C.CN(N)C=O | -13 ± 2
CBCC(C)(O)CCO | C.CBCC(=O)CCO | 35 ± 3
CNN(COC)C(C)O | C.CNN(C=O)COC | 3 ± 3